Loss of hydrogen, calculated barrier (gas phase, no zero-point energy; closed-shell steps only; from a machine-learned potential)

(barrier; kJ/mol)
OC[C@@H]1C[C@@](O)(Br)[SiH2][C@@H]1O → O[C@@H]1[C@@H]2CO[Si@H]1[C@](O)(Br)C2.[H][H]: 162 ± 3
C=C[SiH2]CN(C)C(O)N(C)O → C=C[Si@@H]1CN(C)[C@H](N(C)O)O1.[H][H]: 177 ± 3
C=C1CN=NC(O)C1=O → C=C1C=NN=C(O)C1=O.[H][H]: 210 ± 3
NC1=C(F)NCC1 → NC1=CCN=C1F.[H][H]: 264 ± 2
COC/[NH+]=C(\C)CCl → CC1(CCl)C=[O+]CN1.[H][H]: 347 ± 2
PN1CNC1 → PN1C=NC1.[H][H]: 371 ± 2
CC(C)(C)/C=C\O → CC1(C)CC1C=O.[H][H]: 382 ± 1
OCCCCCBr → O=CCCCCBr.[H][H]: 387 ± 2
[SiH3]CCCBr → BrCC1C[SiH2]1.[H][H]: 393 ± 2
[SiH3]CCCBr → [H][H].[SiH2]=CCCBr: 405 ± 2
CC(N)C(=O)CO → CC(N)C(=O)C=O.[H][H]: 406 ± 2
CCCCBr → CC/C=C\Br.[H][H]: 477 ± 2